Isomers by computed energy, kcal/mol (gas phase, electronic energies; best shapes found; ±0.7 kcal/mol)

CCC(C)(CNC=O)ON < CC(CN)(CCC=O)ON < CC(CN)(C/C=C\O)ON < CC(CN)(C/C=C/O)ON
0.0, 14.2, 19.9, 23.5